[1,3] hydrogen shift, calculated (gas phase, electronic energies; closed-shell steps only; from a machine-learned potential)

(barrier, reaction energy; kcal/mol)
NC(=O)C1=C=CC=C1 → N=C(O)C1=C=CC=C1: 46.8 ± 2.1, 10.8 ± 2.1
C/C(=C\CN=S)OC=O → C/C(=C\C=N\S)OC=O: 47.9 ± 2.1, -21.8 ± 2.1
CC[C@H](CC(=N)N)[C@H](C)OC → CC[C@H](C=C(N)N)[C@H](C)OC: 60.9 ± 0.8, 8.8 ± 0.8
C/N=C(\Cl)C[C@H]1O[C@@H](C)S1 → CN/C(Cl)=C/[C@H]1O[C@@H](C)S1: 70.6 ± 0.7, 8.8 ± 0.7
CC1=C(C)N(O)CCN1 → C=C1[NH2+]CCN(O)[C-]1C: 77.1 ± 0.6, 62.0 ± 0.7
C=CC([Se]C)S(C)(=O)=O → C/C=C(\[Se]C)S(C)(=O)=O: 82.8 ± 0.6, -3.2 ± 0.6